Loss of methanethiol, calculated (electronic energies, gas phase; closed-shell steps only; machine-learned potential)

(barrier; kJ/mol)
- CSC(C)=O → C=C=O.CS: 286 ± 2
- OC(CF)(CS)CCP → CS.O=C(CF)CCP: 360 ± 3
- C[C@H]([C@@H](CS)CCBr)[C@H](C)F → C/C(=C/CCBr)C(C)F.CS: 362 ± 9
- NC(=O)CS → CS.N=C=O: 361 ± 2
- CSCC=O → C=C=O.CS: 291 ± 8
- CSC(=O)CN → CS.O=C1CN1: 318 ± 2